Calculated reactions and barriers (electronic energies, gas phase; products apart; machine-learned potential, ±0.6 kcal/mol)

reactant: NC[C@H](O)[C@@H]([OH:1])[C:2](N)=[O:3]
product: NC[C@H](O)[C@H]1[O:1][C@@:2]1(N)[OH:3]
bonds: broken O1-H4; formed O1-C2, O3-H4
barrier: 50 kcal/mol
reaction energy: 38 kcal/mol

reactant: NC[C@H](O)[C@@H](O)C([NH2:1])=[O:2]
product: NC[C@H](O)[C@@H](O)C(=[NH:1])[OH:2]
bonds: broken N1-H3; formed O2-H3
barrier: 56 kcal/mol
reaction energy: 15 kcal/mol

reactant: NC[C@H](O)[C@@H:1]([OH:2])[C:3](=O)[NH2:4]
product: NCC(O)[CH:1]=[O:2].[NH3:4].[O+]#[C-:3]
bonds: broken C1-C3, O2-H5, C3-N4; formed N4-H5
barrier: 60 kcal/mol
reaction energy: 35 kcal/mol

reactant: NC[C@H](O)[C@@H:1](O)C(N)=[O:2]
product: NCC(O)/[C:1](O)=C(/N)[OH:2]
bonds: broken C1-H3; formed O2-H3
barrier: 72 kcal/mol
reaction energy: 24 kcal/mol

reactant: NC[C@H:3](O)[C@H:1](C(N)=O)[OH:2]
product: NC/[C:3](O)=[CH:1]\C(N)=O.[OH2:2]
bonds: broken C1-O2, C3-H4; formed O2-H4
barrier: 85 kcal/mol
reaction energy: 9 kcal/mol

reactant: NC[C@H](O)[C@@H:1](O)[C:2](=O)[NH2:3]
product: NCC(O)[CH2:1]O.O=[C:2]=[NH:3]
bonds: broken C1-C2, N3-H4; formed C1-H4
barrier: 109 kcal/mol
reaction energy: 23 kcal/mol